Calculated relative energies of isomers, kJ/mol (gas phase, electronic energies; best shapes found; from a machine-learned potential)

isomer,energy
C=NCC(=N)/N=C\CC,0
C=CN1CN=CC1NC,6 ± 3
C=C/N=C(/CN=C)NC,29 ± 3

isomer,energy
C=CC(F)CC=O,0
C=COC/C=C/F,75 ± 2
F[C@@H]1C[C@H]2OC[C@@H]12,101 ± 2

isomer,energy
CC(C)/N=C(/C=O)C(N)=S,0
CC(C)/N=C1\C(=N)SC1O,47 ± 3
CC(C)/N=C(/C=O)C(=N)S,52 ± 3

isomer,energy
FCC1C=COCC1,0
C=CC(CF)CC=O,28 ± 2
C=COC/C=C/CF,108 ± 2

isomer,energy
C[C@@H]1C=C[C@H](Br)O1,0
C[C@@H]1C=CO[C@H]1Br,7 ± 2
C[C@@H]1C=CO[C@@H]1Br,13 ± 2
O=CCC/C=C\Br,29 ± 2
O=CCC/C=C/Br,31 ± 2
C=CO/C=C/CBr,93 ± 2
C=COC(Br)C=C,98 ± 2
C=C[C-](Br)/[O+]=C\C,276 ± 9

isomer,energy
C[C@@H]1N[C@@H](Br)CO1,0
C/C=N/C(Br)CO,22 ± 2
C=C(Br)NC(C)O,31 ± 2
C=CNC(Br)CO,39 ± 2
C/C=N\C(Br)CO,44 ± 2
CC(Br)OCC=N,50 ± 2

isomer,energy
CS/C=C1/CS1,0
C=C([S-])/C=[S+]/C,83 ± 9
CS[C]C1CS1,136 ± 2

isomer,energy
C[C@@H]1OC(=O)[C@@H](/C=C/C(N)=O)O1,0
NC(=O)/C=C/C1OCCOC1=O,48 ± 4
C=COC(/C=C/C(N)=O)C(=O)O,58 ± 4
C=COC(/C=C/C(=N)O)C(=O)O,108 ± 4

isomer,energy
COCC/C=N\C(=O)Cl,0
CON(C(=O)Cl)C1CC1,163 ± 3
C=CCO/C(Cl)=N/OC,207 ± 3

isomer,energy
CC(C)(CN)C1CP1,0
CC(C)(CN)CC=P,10 ± 2
CC(C)(/C=C/P)CN,13 ± 2
C=C(P)C(C)(C)CN,24 ± 2